Calculated reactions, lowest barriers found (electronic energies, gas phase; products apart; closed-shell steps only; ±0.4 kcal/mol)

# C/C=N\C(=S)/C(=C/C)CC

| product | barrier (kcal/mol) | reaction energy (kcal/mol) |
|---|---|---|
| C/C=C(\CC)C1=NCCS1 | 61.5 | -16.0 |

# NCCOC=S

| product | barrier (kcal/mol) | reaction energy (kcal/mol) |
|---|---|---|
| [S-]C1[NH2+]CCO1 | 19.1 | 18.3 |
| C=CN.O=CS | 48.5 | 10.5 |
| C=COC=S.N | 69.8 | 16.8 |
| C=CN.OC=S | 69.9 | 11.5 |

# N/C(O)=C(/N)S

| product | barrier (kcal/mol) | reaction energy (kcal/mol) |
|---|---|---|
| N/C(O)=C(/[NH3+])[S-] | 42.8 | 23.0 |
| N/C(S)=C(/[NH3+])[O-] | 44.4 | 25.5 |
| N=C(O)C(N)=S.[H][H] | 58.7 | 12.2 |
| N=C(O)[C-]([NH3+])S | 69.5 | 35.4 |
| N=C=C(N)S.O | 75.1 | 35.5 |

# CC(C)=NC#CC(C)C

| product | barrier (kcal/mol) | reaction energy (kcal/mol) |
|---|---|---|
| C=C(C)N=C=CC(C)C | 49.9 | -4.2 |